Easiest reactions found, calculated (gas phase, electronic energies; relative to the pair in contact; products in contact; ±3 kJ/mol)

reaction, barrier, reaction energy (kJ/mol)
N#Cc1ccc[nH]1.[C-]#N >> C#N.N#C[c-]1cccn1  7  -9
N#Cc1ccc[nH]1.[C-]#N >> N#C[C-]1NC=CC1C#N  202  165
N#Cc1ccc[nH]1.[C-]#N >> N#C/N=[C-]\c1ccc[nH]1  230  177
N#Cc1ccc[nH]1.[C-]#N >> N#CC1=CC(C#N)[CH-]N1  253  243